[R]CC(=O)F with acetaldehyde enolate (hydrogen transfer between molecules): computed barriers for 10 substituents R (gas phase, no zero-point energy; relative to the pair in contact; products in contact; lowest routes found; ±0.03 eV)

R = 2-furyl: C=C[O-].O=C(F)Cc1ccco1 → C=CO.[O-]/C(F)=C\c1ccco1

barrier relative to R = H, reaction energy (eV)
R = vinyl, -0.24, -0.45
R = H, 0.00, 0.15
R = methylsulfinyl, -0.18, -0.37
R = isopropenyl, -0.13, -0.28
R = dimethylamino, 0.05, 0.07
R = methylsulfonyl, -0.22, -0.40
R = tert-butyl, 0.05, 0.15
R = oxiranyl, -0.07, -0.04
R = 2-furyl, -0.21, -0.55
R = amino, 0.06, 0.17
(R = H: 0.26 eV)